Calculated reactions, lowest barriers found (electronic energies, gas phase; reactants and products apart; closed-shell steps only; machine-learned potential)

CC/C=N/SC
* C/C=C/NSC, energy change 6.3 ± 0.4 kcal/mol   barrier 65.9 ± 0.4 kcal/mol

C[C@@H]1C[C@@H](F)S1.S=C=NCBr
* F[C@@H]1C[C@@H](C/C(S)=N/CBr)S1, energy change -7.5 ± 0.8 kcal/mol   barrier 69.8 ± 0.8 kcal/mol

CNN=C1CC1
* CNNC1=CC1, energy change 19.8 ± 0.4 kcal/mol   barrier 96.1 ± 0.4 kcal/mol

SC1=C2CN2O1
* O=C(S)C1=NC1, energy change -85.9 ± 0.4 kcal/mol   barrier 3.7 ± 0.4 kcal/mol
* S=C1ON2CC12, energy change -52.3 ± 0.4 kcal/mol   barrier 25.0 ± 0.4 kcal/mol

C/C=C/B(N)CN(C)N
* C/C=C/B(N)N.C=NC, energy change -28.5 ± 0.6 kcal/mol   barrier 41.3 ± 0.6 kcal/mol
* C/C=C/B(N)/C=N/C.N, energy change -11.8 ± 0.6 kcal/mol   barrier 63.8 ± 0.6 kcal/mol
* CCC1NB1CN(C)N, energy change 37.3 ± 0.6 kcal/mol   barrier 81.3 ± 0.7 kcal/mol

C1SP2CNN12.CC=C=C(C)Br
* C/C=C(\C(C)Br)N1CP2SCN12, energy change -36.7 ± 0.8 kcal/mol   barrier 74.0 ± 0.9 kcal/mol

F[C@@]12CN[C@@H]1OO2
* O=CNCC(=O)F, energy change -116.1 ± 0.5 kcal/mol   barrier 23.6 ± 2.2 kcal/mol
* OOC1(F)C=NC1, energy change -6.4 ± 0.5 kcal/mol   barrier 57.3 ± 0.5 kcal/mol

CC[C@@H](O)[C@@H](C)CNC
* C/C=C\C(C)CNC.O, energy change 16.6 ± 0.6 kcal/mol   barrier 74.8 ± 0.6 kcal/mol
* CC.CNC/C(C)=C\O, energy change 18.1 ± 0.6 kcal/mol   barrier 116.4 ± 0.6 kcal/mol
* C/C=C\O.CCCNC, energy change 25.1 ± 0.6 kcal/mol   barrier 118.0 ± 0.7 kcal/mol